Lowest calculated barriers found (electronic energies, gas phase; relative to separate molecules; closed-shell steps only)

**C=CC(=C)C.FCc1ccc[nH]1**
1. CC1=CC[C@]2(CF)NC=C[C@@H]2C1; Ea = 32.8 ± 0.8 kcal/mol; reaction energy -18.6 ± 0.8 kcal/mol
2. C=CC(C)Cn1cccc1CF; Ea = 69.5 ± 0.9 kcal/mol; reaction energy -16.0 ± 0.8 kcal/mol

---

**C=CC(=C)C.CS(=O)(=O)c1ccc[nH]1**
1. C=C(C)CCOS(=C)(=O)c1ccc[nH]1; Ea = 67.6 ± 1.0 kcal/mol; reaction energy 35.8 ± 1.0 kcal/mol

---

**C=CC(=C)C.Sc1ccc[nH]1**
1. CC(C)=CCC1C=CC(=S)N1; Ea = 21.7 ± 2.1 kcal/mol; reaction energy -23.1 ± 0.8 kcal/mol

---

**C=CC(=C)C.c1cc[nH]c1**
1. C=C[C@]1(C)C[C@H]2C=C[C@@H]1N2; Ea = 30.0 ± 0.7 kcal/mol; reaction energy 0.8 ± 0.7 kcal/mol
2. CC1=CC[C@H]2C=CN[C@H]2C1; Ea = 33.8 ± 0.7 kcal/mol; reaction energy -16.4 ± 0.7 kcal/mol

---

**C=CC(=C)C.NCc1ccc[nH]1**
1. C=C[C@]1(C)C[C@@]2(CN)C=C[C@@H]1N2; Ea = 29.7 ± 0.9 kcal/mol; reaction energy 0.4 ± 0.8 kcal/mol
2. CC(C)=CCn1cccc1CN; Ea = 53.2 ± 0.8 kcal/mol; reaction energy -16.8 ± 0.8 kcal/mol

---

**CS.OCCc1ccc[nH]1**
1. CS[C@H]1C=C[C@H](CCO)N1; Ea = 41.6 ± 0.7 kcal/mol; reaction energy 6.5 ± 0.7 kcal/mol
2. CSC1CC=C(CCO)N1; Ea = 46.2 ± 0.7 kcal/mol; reaction energy -1.3 ± 0.7 kcal/mol
3. CSC1C=C(CCO)NC1; Ea = 46.6 ± 0.7 kcal/mol; reaction energy 1.0 ± 0.7 kcal/mol
4. CSC1(CCO)CC=CN1; Ea = 48.4 ± 0.7 kcal/mol; reaction energy 5.0 ± 0.7 kcal/mol

---

**CS.c1c[nH]c(-c2ccco2)c1**
1. CSC1(c2ccco2)C=CCN1; Ea = 38.1 ± 0.8 kcal/mol; reaction energy 8.4 ± 0.8 kcal/mol
2. CSC1(c2ccc[nH]2)CC=CO1; Ea = 44.2 ± 0.8 kcal/mol; reaction energy -3.5 ± 0.8 kcal/mol
3. CSC1C=C(c2ccc[nH]2)OC1; Ea = 46.4 ± 2.2 kcal/mol; reaction energy -7.6 ± 0.8 kcal/mol
4. CS[C@H]1C=CO[C@@H]1c1ccc[nH]1; Ea = 54.5 ± 2.2 kcal/mol; reaction energy -2.2 ± 0.8 kcal/mol
5. SC[C@H]1C=C[C@H](c2ccco2)N1; Ea = 70.0 ± 0.8 kcal/mol; reaction energy 7.3 ± 0.8 kcal/mol

---

**CN(C)c1ccc[nH]1.CS**
1. CSC1CC=C(N(C)C)N1; Ea = 42.3 ± 0.7 kcal/mol; reaction energy -3.3 ± 0.7 kcal/mol
2. CN(C)C1(CS)C=CCN1; Ea = 59.7 ± 0.7 kcal/mol; reaction energy 2.1 ± 0.7 kcal/mol

---

**COc1ccc[nH]1.CS**
1. COC1(SC)CC=CN1; Ea = 38.1 ± 0.6 kcal/mol; reaction energy -3.6 ± 0.6 kcal/mol
2. COC1=CC(SC)CN1; Ea = 38.9 ± 0.6 kcal/mol; reaction energy -4.7 ± 0.6 kcal/mol
3. COC1=CCC(SC)N1; Ea = 43.0 ± 0.6 kcal/mol; reaction energy -4.2 ± 0.6 kcal/mol
4. CO[C@H]1NC=C[C@@H]1SC; Ea = 51.2 ± 2.1 kcal/mol; reaction energy -2.4 ± 0.7 kcal/mol
5. COC1(CS)C=CCN1; Ea = 59.2 ± 0.6 kcal/mol; reaction energy -1.1 ± 0.6 kcal/mol

---

**CS.FC(F)c1ccc[nH]1**
1. CSC1(C(F)F)C=CCN1; Ea = 39.7 ± 0.7 kcal/mol; reaction energy 4.7 ± 0.7 kcal/mol
2. CSC1(C(F)F)CC=CN1; Ea = 46.1 ± 0.7 kcal/mol; reaction energy 1.6 ± 0.7 kcal/mol
3. CSC1C=C(C(F)F)NC1; Ea = 48.3 ± 0.7 kcal/mol; reaction energy 1.4 ± 0.7 kcal/mol
4. CSC1CC=C(C(F)F)N1; Ea = 50.0 ± 0.7 kcal/mol; reaction energy 1.3 ± 0.7 kcal/mol
5. FC(F)C1(CS)C=CCN1; Ea = 72.7 ± 0.7 kcal/mol; reaction energy 2.4 ± 0.7 kcal/mol

---

**CS.Cc1ccc[nH]1**
1. CSC1(C)C=CCN1; Ea = 36.5 ± 0.6 kcal/mol; reaction energy 3.0 ± 0.6 kcal/mol
2. CS[C@H]1C=C[C@H](C)N1; Ea = 38.8 ± 0.6 kcal/mol; reaction energy 3.4 ± 0.6 kcal/mol
3. CSC1CC=C(C)N1; Ea = 43.8 ± 0.6 kcal/mol; reaction energy -1.7 ± 0.6 kcal/mol
4. CSC1C=C(C)NC1; Ea = 43.9 ± 0.6 kcal/mol; reaction energy -0.9 ± 0.6 kcal/mol
5. CSC1(C)CC=CN1; Ea = 44.7 ± 0.6 kcal/mol; reaction energy 1.8 ± 0.6 kcal/mol
6. CS[C@H]1C=CN[C@@H]1C; Ea = 47.7 ± 0.6 kcal/mol; reaction energy 1.9 ± 0.6 kcal/mol

---

**CS.c1c[nH]c(-c2cccs2)c1**
1. CSC1(c2cccs2)C=CCN1; Ea = 38.1 ± 0.8 kcal/mol; reaction energy 7.3 ± 0.8 kcal/mol
2. CSC1C=CN/C1=C1\CC=CS1; Ea = 52.8 ± 2.2 kcal/mol; reaction energy 16.2 ± 0.8 kcal/mol
3. CSC1CC=C(c2ccc[nH]2)S1; Ea = 54.1 ± 0.8 kcal/mol; reaction energy -4.7 ± 0.8 kcal/mol